[2+2] cycloaddition, calculated reaction energy (gas phase, electronic energies; relative to separate molecules; closed-shell steps only; from a machine-learned potential)

(reaction energy; kJ/mol)
C/N=C/C(N)=O.C=P(C)(C)C>>C/N=C/C1(N)CP(C)(C)(C)O1  -58 ± 3
C/N=C/O.C=P(C)(C)C>>CN1C(O)CP1(C)(C)C  -60 ± 3
C/N=C/SC.C=P(C)(C)C>>CSC1CP(C)(C)(C)N1C  -78 ± 3
C/N=C/N(C)C.C=P>>CN(C)C1CPN1C  -94 ± 2
C=NCCN.C=P>>NCCN1CCP1  -126 ± 2
C=NCCCO.C=P>>OCCCN1CCP1  -116 ± 2
C/N=C\S.C=P>>CN1PCC1S  -122 ± 2
C#N.C=NC>>CN1C=NC1  12 ± 2
C/N=C/OC.C=CO>>CO[C@@H]1C[C@@H](O)N1C  -38 ± 2
C/N=C\F.C=COC>>CO[C@@H]1CN(C)[C@@H]1F  -31 ± 2
C/N=C/COC.c1ccoc1>>COC[C@@H]1[C@@H]2C=CO[C@@H]2N1C  -12 ± 3